Computed reactant, transition state and product (gas phase, electronic energies; ±0.6 kcal/mol)

C=C1C(=S)CCC1(C)C → C=C1C(S)=CCC1(C)C ([1,3] hydrogen shift)

Start (Å)
C 1.907 -0.243 1.291
C 1.039 0.175 0.363
C 1.341 1.226 -0.633
S 2.768 1.960 -0.887
C 0.066 1.512 -1.393
C -1.039 0.912 -0.522
C -0.387 -0.303 0.162
C -1.092 -0.679 1.455
C -0.376 -1.505 -0.789
H 1.638 -0.994 2.021
H 2.904 0.174 1.325
H -0.043 2.573 -1.596
H 0.127 1.005 -2.359
H -1.928 0.636 -1.088
H -1.336 1.635 0.241
H -2.134 -0.936 1.253
H -0.625 -1.544 1.926
H -1.073 0.148 2.165
H -1.396 -1.832 -0.998
H 0.169 -2.335 -0.340
H 0.107 -1.264 -1.737

Saddle point (Å), 60.6 kcal/mol above the start
C 1.903 -0.268 1.257
C 1.005 0.114 0.342
C 1.264 1.111 -0.687
S 2.592 2.148 -0.980
C 0.083 1.450 -1.362
C -1.087 0.819 -0.635
C -0.435 -0.349 0.164
C -1.141 -0.610 1.486
C -0.442 -1.615 -0.697
H 1.686 -1.033 1.989
H 2.880 0.197 1.278
H 0.953 2.630 -1.339
H 0.092 1.576 -2.440
H -1.867 0.455 -1.302
H -1.545 1.529 0.059
H -2.186 -0.866 1.309
H -0.682 -1.443 2.020
H -1.105 0.270 2.128
H -1.466 -1.947 -0.873
H 0.103 -2.417 -0.199
H 0.034 -1.433 -1.662

Product (Å), 1.8 kcal/mol from the start
C 1.872 -0.226 1.159
C 0.922 0.180 0.311
C 1.053 1.246 -0.683
S 2.611 1.993 -0.970
C -0.132 1.510 -1.260
C -1.226 0.662 -0.679
C -0.482 -0.396 0.175
C -1.158 -0.626 1.519
C -0.394 -1.712 -0.602
H 1.689 -1.019 1.871
H 2.851 0.232 1.166
H 2.164 2.935 -1.806
H -0.296 2.261 -2.020
H -1.843 0.194 -1.449
H -1.893 1.266 -0.059
H -2.173 -1.000 1.372
H -0.613 -1.364 2.110
H -1.209 0.297 2.094
H -1.388 -2.134 -0.752
H 0.214 -2.434 -0.057
H 0.066 -1.550 -1.579

Changing bonds at start, saddle and product (Å; atoms numbered as listed): C5-H12 1.09, 1.47, 2.76; S4-H12 2.96, 1.75, 1.34